Computed barriers and reaction energies (gas phase, no zero-point energy; relative to separate molecules; machine-learned potential, ±4 kJ/mol)

C[C:1](O)=[C:2]=CF.SC[C:3]1=C(Br)[NH:4]O1>>C[C@@:1](O)(/[CH:2]=C/F)[C@@:3]1(CS)O[N:4]=C1Br
broken N4–H5; formed C1–C3, C2–H5
barrier 66 kJ/mol, ΔE = -214 kJ/mol